Computed activation energies (gas phase, no zero-point energy; relative to separate molecules; closed-shell steps only)

O=C=C=NCN1CCO1
* C=NCCOC(=O)C#N, barrier 28 ± 1 kcal/mol
* C=NCN=C=C=O.C=O, barrier 38 ± 2 kcal/mol  (retro-[2+2] cycloaddition)

---

COC(C)(CO)OP
* COC1(C)COPO1.[H][H], barrier 56 ± 1 kcal/mol  (loss of hydrogen)
* C=C(CO)OP.CO, barrier 63 ± 1 kcal/mol  (loss of methanol)
* C/C(=C/O)OP.CO, barrier 72 ± 1 kcal/mol  (loss of methanol)
* CC(=O)CO.COP, barrier 73 ± 1 kcal/mol
* C.CC(=O)CO.O=P, barrier 77 ± 1 kcal/mol

---

CC(C)=C1CCOC1Br
* CC(C)(Br)C1=COCC1, barrier 26 ± 1 kcal/mol  ([1,3] shift of a group)
* Br.C=C(C)C1=COCC1, barrier 31 ± 1 kcal/mol  (loss of hydrogen bromide)
* CC(C)=C(C=O)CCBr, barrier 59 ± 1 kcal/mol
* CCC(C(=O)Br)=C(C)C, barrier 91 ± 2 kcal/mol

---

C#CC1=NNCCO1
* C#CC1=[NH+][N-]CCO1, barrier 65 ± 1 kcal/mol  ([1,2] hydrogen shift)
* C#CC1=N[NH2+]C[CH-]O1, barrier 76 ± 1 kcal/mol  (hydrogen shift)
* C#CC(=O)NNC=C, barrier 78 ± 1 kcal/mol
* C=C=C1N=NCCO1, barrier 90 ± 1 kcal/mol  ([1,5] hydrogen shift)
* C#C/C=N/NCC=O, barrier 96 ± 1 kcal/mol

---

OC1CN=COC1
* C=CO.C=NC=O, barrier 53 ± 1 kcal/mol  (retro-[4+2] cycloaddition)
* C1N[C@H]2OC[C@@H]1O2, barrier 57 ± 1 kcal/mol
* [C-]#[N+]CC(O)CO, barrier 67 ± 1 kcal/mol
* C1=CN=COC1.O, barrier 71 ± 1 kcal/mol  (loss of water)
* OCC1CN=CO1, barrier 71 ± 1 kcal/mol
* C=NCOCC=O, barrier 73 ± 1 kcal/mol
* C/N=C\OCC=O, barrier 94 ± 1 kcal/mol

---

NNC(O)=C=O.NP1=CC=1F
* N/N=C(/O)C(=O)[C@H]1[C@H](F)P1N, barrier 14 ± 1 kcal/mol  (addition)
* NNC(=O)C(=O)[C@H]1[C@H](F)P1N, barrier 17 ± 1 kcal/mol  (addition)
* NNC(=O)C(=O)C1(F)CP1N, barrier 18 ± 1 kcal/mol  (addition)